Calculated reaction energies (electronic energies, gas phase; reactants and products apart; closed-shell steps only)

**C#CC1(N)NCO1**
* C#CC(=N)N.C=O, energy change -1 ± 1 kcal/mol
* C#CC(N)=O.C=N, energy change -12 ± 1 kcal/mol


**CC1(C)C[SiH2]OC1=O**
* CC(C)(C=O)C[SiH]=O, energy change 39 ± 1 kcal/mol
* CC1(C[SiH2]O)CC1=O, energy change 43 ± 1 kcal/mol
* C=C(C)C(=O)O[SiH2]C, energy change 9 ± 1 kcal/mol
* CO[SiH2]CC(C)=C=O, energy change 43 ± 1 kcal/mol


**CN1CC=N[SiH2]C1**
* C[NH+]1CC=N[SiH-]C1, energy change 47 ± 1 kcal/mol
* C=CN[SiH2]CN=C, energy change 6 ± 1 kcal/mol
* C[N+]12[CH-]C1N[SiH2]C2, energy change 59 ± 1 kcal/mol


**BC1(O)CC1.C#CSCOC**
* COC/[S+]=C\C=[BH-]/C1(O)CC1, energy change -52 ± 1 kcal/mol
* C=C(OC1BCC1)SCOC, energy change -30 ± 1 kcal/mol
* BC1(O/C=C/SCOC)CC1, energy change -31 ± 1 kcal/mol


**C=NOC/C(=C\C)CC**
* C=C(CC)C(C)CN=O, energy change 5 ± 1 kcal/mol


**C[C@]12C[C@@]1(Br)N2.O=C(CO)OCl**
* C[C@@]12C[C@@]1(Br)N2[C@](O)(CO)OCl, energy change -6 ± 1 kcal/mol


**C=C(C(=O)OCC)C(C)CC**
* C=C.C=C(C(=O)O)C(C)CC, energy change 18 ± 1 kcal/mol
* CC=O.CCC(C)C(C)=C=O, energy change 30 ± 1 kcal/mol
* CCOC1(O)C/C1=C(\C)CC, energy change 45 ± 1 kcal/mol
* CCO/C(O)=C1\CC1(C)CC, energy change 41 ± 1 kcal/mol
* CCO/C(O)=C1\CCCC1C, energy change 13 ± 1 kcal/mol


**C1=COCSN=1**
* N#C/C=[O+]\C[S-], energy change -1 ± 2 kcal/mol
* C#CN=S.C=O, energy change 28 ± 2 kcal/mol